Partners for O=C(O)C[SiH2]Cl: lowest computed barriers found (gas phase, electronic energies; reactants and products apart; closed-shell steps only; ±0.6 kcal/mol)

| partner | products | barrier (kcal/mol) | reaction energy (kcal/mol) |
|---|---|---|---|
| methylborane | CBCl.O=C(O)C[SiH3] | 15.2 | -1.8 |
| hydrogen bromide | OC(O)(Br)C[SiH2]Cl | 16.8 | 5.3 |
| hydrogen fluoride | Cl.O=C(O)C[SiH2]F | 28.1 | -8.5 |
| pyrrole | O=C(C[SiH2]Cl)OC1CC=CN1 | 28.4 | 4.6 |
| formic acid | O=C(O)C[SiH2]O.O=CCl | 33.0 | 9.6 |
| hydrogen chloride | O.O=C(Cl)C[SiH2]Cl | 33.4 | 9.2 |
| imidazole | O=C(C[SiH2]Cl)OC1CN=CN1 | 33.8 | 0.6 |
| vinyl alcohol | O=C(O)C[SiH](Cl)CCO | 37.0 | -31.2 |
| acetic acid | CC(O)(O)OC(=O)C[SiH2]Cl | 37.3 | 1.4 |
| aniline | N[C@@H]1C=C[C@@H]([Si@H](Cl)CC(=O)O)C=C1 | 37.6 | 4.9 |
| ethanol | CCOC(=O)C[SiH2]Cl.O | 41.8 | -4.5 |
| hydrogen cyanide | N=CO/C(O)=C\[SiH2]Cl | 42.1 | 13.0 |
| phosphine | OC(O)(P)C[SiH2]Cl | 52.4 | 7.0 |
| trimethylphosphine | CP(C)CC(O)(O)C[SiH2]Cl | 79.4 | -0.3 |